Computed activation energies (electronic energies, gas phase; relative to separate molecules; closed-shell steps only)

CPC(C)N(C)O

| product | barrier (kcal/mol) |
|---|---|
| C=NC(C)PC.O | 56.6 ± 0.5 |
| C/C=N\C.CPO | 57.2 ± 0.6 |
| C/N=C(/C)PC.O | 58.9 ± 0.5 |
| CPC(O)N(C)C | 83.7 ± 0.6 |


O=C1C=CNNS1

| product | barrier (kcal/mol) |
|---|---|
| N=N/C=C\C(O)=S | 50.6 ± 0.5 |
| N=[NH+]/C=C\C(=O)[S-] | 52.5 ± 2.1 |
| O=C=C/C=N\NS | 56.5 ± 0.5 |
| [O-]C1=CCN=[NH+]S1 | 63.5 ± 0.6 |
| OC1=C=CNNS1 | 79.5 ± 0.5 |
| N=C=CC(=O)SN | 100.7 ± 0.5 |


CC1=C(O)N2C(N)=CC2O1

| product | barrier (kcal/mol) |
|---|---|
| CC1=C(O)N=C(N)C=CO1 | 20.9 ± 0.7 |
| CC1=C([O-])[NH+]2C(N)=CC2O1 | 47.7 ± 0.7 |
| CC1=C(O)[NH+]2C([NH-])=CC2O1 | 63.8 ± 0.7 |
| C[C@H]1O[C@H](C=C=N)N=C1O | 66.2 ± 0.7 |
| CC(=C=O)OC1CC(N)=N1 | 69.2 ± 0.7 |
| CC1=C(O)NC(C=C=N)O1 | 73.6 ± 0.7 |


C=CC(=C/O)/C(C)=C\C

| product | barrier (kcal/mol) |
|---|---|
| C=C/C(C=O)=C(\C)CC | 27.2 ± 0.4 |
| C=C/C(C)=C(/C=C)CO | 44.5 ± 0.4 |
| C=CC1(C=O)[C@H](C)[C@H]1C | 54.3 ± 2.0 |


C=C=COC(F)(F)F.[CH2-][S+](C)C

| product | barrier (kcal/mol) |
|---|---|
| [CH2-]/C(=C\OC(F)(F)F)C[S+](C)C | 15.3 ± 0.8 |
| C=C=COC(F)(F)C[S+](C)C.[F-] | 62.5 ± 0.8 |


C=CCC(O)(CC)NC

| product | barrier (kcal/mol) |
|---|---|
| C=CCC(=O)CC.CN | 39.2 ± 0.6 |
| C=CC.CCC(=O)NC | 44.1 ± 0.6 |
| C=CC/C(CC)=N\C.O | 50.4 ± 0.7 |
| C=CC/C(=C\C)NC.O | 53.8 ± 0.6 |
| C=C/C=C(\CC)NC.O | 54.6 ± 0.7 |
| CC[C@]1(NC)C[C@@H](C)O1 | 66.4 ± 0.6 |


N[C@H]1O[C@H]1OC=C=O

| product | barrier (kcal/mol) |
|---|---|
| N=CC(O)OC=C=O | 21.2 ± 0.6 |


CC1=CC[C@H](S)O[C@]1(C)Cl

| product | barrier (kcal/mol) |
|---|---|
| CC(=O)/C(C)=C\CC=S.Cl | 25.8 ± 0.7 |
| CC1=C(C)OC(S)C=C1.Cl | 31.1 ± 0.8 |
| C/C(=C/CC=S)C(C)(O)Cl | 45.8 ± 0.7 |
| C[C@]1(Cl)O[C@@H]2CC[C@@]1(C)S2 | 57.3 ± 2.1 |
| CC1=CC=COC1(C)Cl.S | 59.5 ± 0.7 |
| C=C[C@H](C)[C@@](C)(Cl)OC=S | 60.3 ± 0.7 |
| C/C(=C/C=C/S)C(C)(O)Cl | 70.5 ± 0.7 |